Calculated reactions, lowest barriers found (gas phase, electronic energies; reactants and products apart; from a machine-learned potential)

Reactant: NC=C=C=O.NCSN=O
Product: N=CC(=C=O)N(O)SCN
Reaction energy: -12.5 ± 0.7 kcal/mol
Barrier: 12.3 ± 0.7 kcal/mol

Reactant: NC=C=C=O.NCSN=O
Product: NC(C=C=O)NCSN=O
Reaction energy: -17.6 ± 0.7 kcal/mol
Barrier: 36.9 ± 0.7 kcal/mol

Reactant: C=CC=O.O=CO
Product: C=CC(O)OC=O
Reaction energy: -8.9 ± 0.3 kcal/mol
Barrier: 11.3 ± 0.3 kcal/mol

Reactant: C=CC=O.O=CO
Product: O=COC/C=C\O
Reaction energy: -5.3 ± 0.3 kcal/mol
Barrier: 27.6 ± 0.4 kcal/mol

Reactant: C=CC=O.O=CO
Product: OC1OC=CCO1
Reaction energy: -1.3 ± 0.3 kcal/mol
Barrier: 30.4 ± 0.3 kcal/mol

Reactant: C=CC=O.O=CO
Product: O=CCCOC=O
Reaction energy: -13.1 ± 0.3 kcal/mol
Barrier: 31.3 ± 0.3 kcal/mol

Reactant: C=CC=O.O=CO
Product: CC(C=O)OC=O
Reaction energy: -13.6 ± 0.3 kcal/mol
Barrier: 39.7 ± 0.3 kcal/mol

Reactant: C=CC=O.O=CO
Product: O=C(O)C/C=C\O
Reaction energy: -22.6 ± 0.3 kcal/mol
Barrier: 42.8 ± 0.3 kcal/mol

Reactant: C=CC=O.O=CO
Product: O=CO/C=C\CO
Reaction energy: -0.3 ± 0.3 kcal/mol
Barrier: 47.1 ± 0.3 kcal/mol

Reactant: C=CC=O.O=CO
Product: C/C=C\OC(=O)O
Reaction energy: -22.1 ± 0.3 kcal/mol
Barrier: 47.4 ± 0.4 kcal/mol

Reactant: C=CC=O.O=CO
Product: O=CC(C=O)CO
Reaction energy: 0.2 ± 0.3 kcal/mol
Barrier: 53.2 ± 0.3 kcal/mol

Reactant: C=CC=O.O=CO
Product: O=C[C@H]1C[C@H](O)O1
Reaction energy: 10.6 ± 0.3 kcal/mol
Barrier: 61.3 ± 0.3 kcal/mol

Reactant: CC(=C/O)/C=N/S
Product: C/C(C=O)=C/NS
Reaction energy: -1.9 ± 0.5 kcal/mol
Barrier: 6.9 ± 0.5 kcal/mol

Reactant: CCN1COC1Cl
Product: C=NCC.O=CCl
Reaction energy: -1.4 ± 0.5 kcal/mol
Barrier: 35.6 ± 0.5 kcal/mol

Reactant: CCN1COC1Cl
Product: C=O.CC/N=C\Cl
Reaction energy: 4.0 ± 0.5 kcal/mol
Barrier: 42.8 ± 0.5 kcal/mol

Reactant: CCN1COC1Cl
Product: C=O.CC/N=C/Cl
Reaction energy: 6.4 ± 0.5 kcal/mol
Barrier: 53.6 ± 0.5 kcal/mol

Reactant: N#Cc1ccc(/C=C\C=O)cc1
Product: N#CC1=CC/C(=C\C=C=O)C=C1
Reaction energy: 25.3 ± 0.9 kcal/mol
Barrier: 45.6 ± 0.9 kcal/mol

Reactant: N#Cc1ccc(/C=C\C=O)cc1
Product: N#CC1=CC2C(=O)CC=C2C=C1
Reaction energy: 8.9 ± 0.8 kcal/mol
Barrier: 70.8 ± 0.9 kcal/mol

Reactant: N#Cc1ccc(/C=C\C=O)cc1
Product: N#CC1=CC2C(=O)C=CC2=CC1
Reaction energy: 7.3 ± 0.8 kcal/mol
Barrier: 84.2 ± 0.9 kcal/mol

Reactant: O=C/C=C\Cc1ccccc1.[SiH4]
Product: O/C=C\C([SiH3])Cc1ccccc1
Reaction energy: -20.4 ± 0.8 kcal/mol
Barrier: 38.2 ± 0.8 kcal/mol